Calculated reactions, lowest barriers found (gas phase, electronic energies; reactants and products apart; closed-shell steps only)

From CCOC#CC#CCO

| product | barrier (eV) | reaction energy (eV) |
|---|---|---|
| C=C.O=C=CC#CCO | 1.44 ± 0.02 | -0.35 ± 0.02 |
| CCOC=C=C=C=CO | 3.10 ± 0.02 | -0.28 ± 0.02 |
| C#CC#COCC.C=O | 3.57 ± 0.02 | +0.88 ± 0.02 |
| CCOC#C/C=C1\CO1 | 3.58 ± 0.02 | +0.36 ± 0.02 |


From C=C(C)[C@]12ON1[C@@H]2Cl

| product | barrier (eV) | reaction energy (eV) |
|---|---|---|
| C=C(C)C(=O)/N=C\Cl | 0.89 ± 0.09 | -3.41 ± 0.02 |
| C=C(C)/C(=C\Cl)N=O | 1.28 ± 0.09 | -0.77 ± 0.02 |


From C=C(C)C(C)(N)OC=N

| product | barrier (eV) | reaction energy (eV) |
|---|---|---|
| C=C(C)C(C)=N.NC=O | 0.75 ± 0.03 | -0.05 ± 0.03 |
| C=C(C)C(C)(N)O.[C-]#[NH+] | 3.45 ± 0.03 | +1.22 ± 0.03 |


From CC[Si@H]1C[C@@H]1C

| product | barrier (eV) | reaction energy (eV) |
|---|---|---|
| C=CC[SiH2]CC | 1.99 ± 0.02 | -0.41 ± 0.02 |
| C/C=[SiH]\C(C)C | 3.26 ± 0.09 | +0.51 ± 0.02 |


From C=COC1CC(=C)OCO1

| product | barrier (eV) | reaction energy (eV) |
|---|---|---|
| C=C1C=COCO1.CC=O | 2.00 ± 0.02 | +0.21 ± 0.02 |
| O=CCC[C@]12C[C@H]1OCO2 | 3.30 ± 0.02 | +0.18 ± 0.02 |
| C=CO/C=C/C(=C)OCO | 3.31 ± 0.02 | +0.60 ± 0.02 |
| C=CO.[CH]OC(=C)CC=O | 3.40 ± 0.02 | +3.57 ± 0.02 |
| C=C=CC(OC=C)OCO | 3.61 ± 0.02 | +1.24 ± 0.02 |
| C#CCC(OC=C)OCO | 3.72 ± 0.02 | +1.15 ± 0.02 |
| C=C1C[C@H]2O[C@@H](O1)[C@@H](C)O2 | 4.04 ± 0.02 | -0.86 ± 0.02 |


From OCCPC1CC1

| product | barrier (eV) | reaction energy (eV) |
|---|---|---|
| C=CPC1CC1.O | 2.88 ± 0.02 | +0.55 ± 0.02 |
| CC/C=P/CCO | 3.02 ± 0.09 | -0.32 ± 0.02 |
| CC/C=P\CCO | 3.25 ± 0.09 | -0.24 ± 0.02 |
| C=C.OPC1CC1 | 3.28 ± 0.02 | +0.38 ± 0.02 |
| CCC=[PH]1CCO1 | 3.34 ± 0.02 | +0.18 ± 0.02 |
| C=PC1CC1.CO | 3.56 ± 0.02 | +1.11 ± 0.02 |
| C=O.CPC1CC1 | 4.06 ± 0.02 | +0.78 ± 0.02 |
| CCOPC1CC1 | 4.18 ± 0.02 | -0.34 ± 0.02 |


From C[C@@H](CO)[C@H](C)NO

| product | barrier (eV) | reaction energy (eV) |
|---|---|---|
| CC(=N)C(C)CO.O | 2.70 ± 0.02 | -1.32 ± 0.02 |
| C=C(C)C(C)NO.O | 3.21 ± 0.02 | +0.50 ± 0.02 |
| C=CC(C)CO.NO | 3.31 ± 0.02 | +0.99 ± 0.02 |
| C[C@@H](CO)N[C@H](C)O | 3.67 ± 0.02 | -1.39 ± 0.02 |
| C=O.CCC(C)NO | 4.11 ± 0.03 | +0.91 ± 0.02 |


From CC1=CN(S)C1.S=C1C=NS1

| product | barrier (eV) | reaction energy (eV) |
|---|---|---|
| CC1=CN([SH+]C2([S-])C=NS2)C1 | 0.49 ± 0.03 | +0.44 ± 0.03 |
| C[C@]12CN(S)[C@H]1SC1=CN2S1 | 1.42 ± 0.03 | +0.67 ± 0.03 |